Loss of ethane, calculated barrier and reaction energy (electronic energies, gas phase; products apart; closed-shell steps only)

(barrier, reaction energy; kcal/mol)
CCC1(O)CCC=C1C → CC.CC1=C(O)CC=C1: 74.0 ± 0.4, 20.2 ± 0.4
CC[C@@]1(O)OC[C@H](C)O1 → CC.CC1COC(=O)O1: 81.1 ± 0.4, -1.5 ± 0.4
CCC1(O)CCC=C1C → CC.CC1=CCCC1=O: 85.5 ± 0.4, 4.8 ± 0.4
CC[C@@H](P)[C@@H](S)CO → CC.OCC(S)C=P: 90.0 ± 2.1, 21.0 ± 0.6
CCCCC(C)(N)CC → CC.CCCCC(C)=N: 99.5 ± 0.6, 14.9 ± 0.6
CCC1(SS)N=CCN(C)N1 → CC.CN1CC=NC(SS)=N1: 106.6 ± 0.8, 11.1 ± 0.8